Calculated reaction energies (gas phase, no zero-point energy; reactants and products apart; ±3 kJ/mol)

{"reactant": "CBC.CC(Cl)C(F)(F)F", "reactions_kj_mol": [{"product": "CB(C)CC(Cl)C(F)(F)F.[H][H]", "reaction_energy": 10}, {"product": "CB(C)C(C)(Cl)C(F)(F)F.[H][H]", "reaction_energy": 8}, {"product": "C.CBC(C)(Cl)C(F)(F)F", "reaction_energy": -12}]}

{"reactant": "CBC.Cc1ccc(C(C)Cl)cc1", "reactions_kj_mol": [{"product": "CB(C)[C@]1(C)C=CC([C@H](C)Cl)=CC1", "reaction_energy": 10, "type": "addition"}]}

{"reactant": "CBC.CC(Cl)S(C)(=O)=O", "reactions_kj_mol": [{"product": "CB(C)O[SH](C)(=O)C(C)Cl", "reaction_energy": 79, "type": "addition"}, {"product": "CB(C)OS(C)=O.CCCl", "reaction_energy": -162}]}

{"reactant": "CBC.CC(Cl)C(F)F", "reactions_kj_mol": [{"product": "CB(C)C(C)(Cl)C(F)F.[H][H]", "reaction_energy": 5}, {"product": "CB(C)CC(Cl)C(F)F.[H][H]", "reaction_energy": 11}, {"product": "C.CBCC(Cl)C(F)F", "reaction_energy": -7}, {"product": "CB(C)C(F)(F)C(C)Cl.[H][H]", "reaction_energy": 17}, {"product": "C.CBC(C)(Cl)C(F)F", "reaction_energy": -16}, {"product": "CB(C)F.CC(Cl)CF", "reaction_energy": -206}]}